Easiest computed reactions found for C=CCCC(=O)OC, by partner (gas phase, no zero-point energy; reactants and products apart; machine-learned potential, ±3 kJ/mol)

| partner | products | barrier (kJ/mol) | reaction energy (kJ/mol) |
|---|---|---|---|
| ozone | COC(=O)CCC1COOO1 | 16 | -241 |
| methyl azide | COC(=O)CCC1CN(C)N=N1 | 84 | -126 |
| nitric acid | COC(=O)CCC1CON(O)O1 | 118 | -47 |
| formic acid | COC(=O)CCC(C)OC=O | 142 | -83 |
| hydrazine | C=CCCC(O)(NN)OC | 155 | 2 |
| dimethylamine | C=CCCC(O)(OC)N(C)C | 160 | 13 |
| ammonia | C=CCCC(N)=O.CO | 179 | 17 |